[1,2] hydrogen shift, calculated (electronic energies, gas phase; closed-shell steps only; ±2 kJ/mol)

barrier, reaction energy in kJ/mol
- CC1=CNC(=O)C1O → CC1=C(O)C([O-])[NH+]=C1: 189, +151
- CC(C)/C(N)=N/O → CC(C)/C(N)=[NH+]/[O-]: 226, +50
- C=C(O)C(N)C#CSS → C=C(O)/C(N)=C\[C]SS: 229, +15
- O=NC1=NNO[C@H]2C[C@@H]12 → [O-]/N=C1/[NH+]=NO[C@H]2C[C@@H]12: 231, +23
- C1=C2OCCC2N1 → C1=[NH+][C-]2CCOC12: 243, +106
- C/[S+]=C(\C)CO → CS/C(C)=C/[OH2+]: 250, +111
- CC(C)C1CN1C → CC(C)C1[CH-][NH+]1C: 273, +210
- CCC(C)(F)C=C=C=NNC → CCC(C)(F)C=C=[C-]/[NH+]=N\C: 273, +95
- O=CC1(Cl)CC=NOC1 → O=CC1(Cl)C[C]NOC1: 332, +136
- C=N/C=C(\F)C#N → [CH]N/C=C(\F)C#N: 360, +156
- Cc1csc(Br)c1 → Cc1[c-][sH+]c(Br)c1: 374, +343
- CNc1nccc(C)n1 → CNC1=N[C]CC(C)=N1: 396, +295